Computed barriers and reaction energies (electronic energies, gas phase; reactants and products apart)

reactant: BrC1=C2S[CH:4]=C2OO1.C1=C([BH2:1])[CH2:3][O:2]1
product: BrC1=C2S[CH:4]([BH2-:1]C(C=[O:2])=[CH2:3])C2=[O+]O1
bonds: broken O2-C3; formed B1-C4
barrier: 0.75 ± 0.04 eV
reaction energy: -1.58 ± 0.04 eV

reactant: C=C1C(=N)[CH2:1][C:2](C)([Cl:3])C1=O
product: C=C1C(=N)[CH:1]=[C:2](C)C1=O.[ClH:3]
bonds: broken C1-H4, C2-Cl3; formed Cl3-H4
barrier: 2.35 ± 0.03 eV
reaction energy: 0.39 ± 0.03 eV

reactant: C=C1C(=N)C[C:1]([CH3:2])([Cl:3])C1=O
product: C=C1C(=N)C[C:1](=[CH2:2])C1=O.[ClH:3]
bonds: broken C1-Cl3, C2-H4; formed Cl3-H4
barrier: 2.41 ± 0.03 eV
reaction energy: 0.78 ± 0.03 eV

reactant: N=C1C[C:2](Cl)([CH3:3])[C:4](=O)C1=[CH2:1]
product: N=C(C[C:2](Cl)=[CH2:3])C([CH3:1])=[C:4]=O
bonds: broken C2-C4, C3-H5; formed C1-H5
barrier: 3.37 ± 0.03 eV
reaction energy: 0.88 ± 0.03 eV

reactant: CC1(Cl)C(=O)[C:2](=[CH2:1])C(=N)[CH2:3]1
product: C[C@]1(Cl)C(=O)[C@@:2]2([CH3:1])C(=N)[C@@H:3]12
bonds: broken C3-H4; formed C1-H4, C2-C3
barrier: 4.16 ± 0.09 eV
reaction energy: 1.60 ± 0.03 eV

reactant: C=C1C(=O)C(C)(Cl)[CH2:3][C:1]1=[NH:2]
product: C=C(C(=O)C(C)(Cl)[CH3:3])[C:1]#[N:2]
bonds: broken C1-C3, N2-H4; formed C3-H4
barrier: 4.18 ± 0.03 eV
reaction energy: 0.18 ± 0.03 eV

reactant: C=C1C[NH:1][CH2:2][O:3]1
product: C=C(C[N:1]=[CH2:2])[OH:3]
bonds: broken N1-H4, C2-O3; formed O3-H4
barrier: 2.08 ± 0.02 eV
reaction energy: 0.30 ± 0.02 eV

reactant: C1C(=[CH2:1])[O:4][CH2:3][NH:2]1
product: C(C([CH3:1])=[O:4])[N:2]=[CH2:3]
bonds: broken N2-H5, C3-O4; formed C1-H5
barrier: 2.16 ± 0.02 eV
reaction energy: -0.12 ± 0.02 eV

reactant: C1(=[CH2:1])[CH2:2][NH:3][CH2:4][O:5]1
product: C1(=[O:5])[CH2:1][CH2:2]1.[NH:3]=[CH2:4]
bonds: broken C2-N3, C4-O5; formed C1-C2
barrier: 2.88 ± 0.02 eV
reaction energy: 1.86 ± 0.02 eV